Calculated reactions, lowest barriers found (electronic energies, gas phase; relative to separate molecules; products apart, ions in contact; ±0.03 eV)

Start: CCNCCBr.CN=C=C(O)S

| product | barrier (eV) | reaction energy (eV) |
|---|---|---|
| CCN(CCBr)C(O)(S)[C]NC | 1.02 | -0.18 |
| CCNCCBr.CN=C=C=O.S | 1.27 | 1.09 |
| CC[NH2+]CCBr.CN=C=C(O)[S-] | 1.40 | -0.30 |
| CCN(CCBr)/C(=N\C)C(O)S | 1.57 | -1.56 |

---

Start: C=C=C(F)C(O)C=C

| product | barrier (eV) | reaction energy (eV) |
|---|---|---|
| C=C1C[C@@H]2[C@@H](O)[C@]12F | 1.49 | -0.01 |
| C#C[C@@]1(F)[C@@H](C)[C@@H]1O | 1.96 | 0.29 |
| C=CC=O.CC#CF | 2.17 | 1.01 |
| C#C/C(F)=C\C=C.O | 3.10 | 0.19 |
| C=CC1OC(C)=C1F | 3.33 | -0.14 |
| C=C=CO.CC#CF | 3.41 | 2.08 |

---

Start: CC1=C(C(=O)P(C)O)C1

| product | barrier (eV) | reaction energy (eV) |
|---|---|---|
| C=PO.CC1CC1=C=O | 1.99 | 0.82 |